Computed reactions, easiest found (gas phase, electronic energies; products apart; closed-shell steps only)

product, barrier, reaction energy (kcal/mol)

# CS(=O)(=O)/C=N/OC(=O)CS(C)(=O)=O
CS(=O)(=O)C#N.CS(=O)(=O)CC(=O)O	55.6 ± 1.0	-24.9 ± 1.0
CS(=O)(=O)CC(=O)ON=C=S(C)(=O)O	58.1 ± 1.0	46.4 ± 1.0
CS(=O)(=O)/C=N/OC(=O)C=S(C)(=O)O	59.0 ± 1.0	34.1 ± 1.0
C=S(=O)(O)CC(=O)O/N=C/S(C)(=O)=O	64.6 ± 1.0	47.0 ± 1.0

---

# C=CCC(F)(S)OCCC
C=CCC(=S)OCCC.F	37.4 ± 0.7	2.6 ± 0.7
C=CCC(F)=S.CCCO	40.6 ± 0.7	17.6 ± 0.7
C=CC.CCCOC(F)=S	44.7 ± 0.7	10.0 ± 0.7
C=C/C=C(\F)OCCC.S	56.1 ± 0.7	21.0 ± 0.7
C=C/C=C(/F)OCCC.S	61.2 ± 0.7	20.7 ± 0.7
CCCOC1(F)CCCS1	61.3 ± 2.1	-19.9 ± 0.7
C=CCCCC.O=C(F)S	80.0 ± 0.7	-3.8 ± 0.7
CC[C@@H]1O[C@@](F)(S)C[C@@H]1C	92.0 ± 0.7	-20.9 ± 0.7
C[C@@H]1CCC[C@@](F)(S)OC1	101.0 ± 0.8	-18.5 ± 0.7